[1,2] shift of a group, calculated barrier and reaction energy (electronic energies, gas phase; closed-shell steps only)

(barrier, reaction energy; kJ/mol)
C[SiH2]N=O → C[N+]([O-])=[SiH2]: 260 ± 8, 59 ± 8
C=N[SiH]1CN=CNSS1 → C=N[SiH]1CN=CNS1=S: 124 ± 3, 96 ± 3
BC(=O)C(C)=C=C(F)Cl → CC([BH2-]C#[O+])=C=C(F)Cl: 79 ± 3, -89 ± 3
OC1(C#CCl)CCS1 → OC1=C([C]Cl)SCC1: 134 ± 2, -14 ± 2
BC(=O)OCS → [O+]#C[BH2-]OCS: 37 ± 2, -75 ± 2
CCCCC(C)P(C)CN → C=P(C)(N)C(C)CCCC: 320 ± 3, 30 ± 3
C=C=CC(N)(N=O)SC → C=C=C/C(N)=[N+](/[O-])SC: 64 ± 3, -30 ± 3
NS(=O)(=O)C[N+](=O)[O-] → NS(=O)(=O)CON=O: 274 ± 2, -7 ± 2
CN=C=C(Br)N(C)N → C/N=C(\Br)[C]N(C)N: 80 ± 2, 29 ± 2
CC(=O)C(=O)N=S → CC(=O)[N+]([S-])=C=O: 97 ± 9, -33 ± 9